Loss of ethanol, calculated (gas phase, electronic energies; products apart; closed-shell steps only; from a machine-learned potential, ±0.7 kcal/mol)

barrier, reaction energy in kcal/mol
- CCO[C@@](C)(O)[C@](C)(O)Cl → CC(=O)C(C)(O)Cl.CCO: 49.0, 12.9
- CCO/C(N)=N\CCN → CCO.N=C=NCCN: 54.5, 20.6
- C#CSC(C)(CC)OCC → C#CSC(=C)CC.CCO: 68.9, 20.3
- CCOCO[C@@H](N)C[C@@H](C)N → CCO.[CH]O[C@@H](N)C[C@@H](C)N: 75.1, 68.6